Calculated reaction path (electronic energies, gas phase; machine-learned potential, ±0.3 kcal/mol)

C=C[C@@H]1C(=O)[C@H]1O → C=C/C=C(/O)C=O

13
reactant, positions in Å
C 1.523 1.314 -1.386
C 0.373 0.936 -0.829
C 0.192 -0.328 -0.092
C -1.051 -1.127 -0.167
O -1.707 -1.921 -0.775
C -0.838 -0.388 1.087
O -0.434 -1.050 2.243
H 1.601 2.250 -1.919
H 2.409 0.699 -1.322
H -0.500 1.574 -0.916
H 1.081 -0.928 0.078
H -1.394 0.535 1.232
H -1.133 -1.657 2.504

13
transition state, 3.5 kcal/mol above the reactant
C 1.548 1.387 -1.302
C 0.387 0.927 -0.823
C 0.210 -0.438 -0.350
C -1.051 -1.083 -0.073
O -1.476 -2.213 -0.237
C -0.956 -0.300 1.123
O -0.965 -0.921 2.317
H 1.637 2.401 -1.664
H 2.423 0.755 -1.356
H -0.480 1.577 -0.811
H 1.063 -1.105 -0.416
H -1.027 0.771 1.176
H -1.189 -1.848 2.156

13
product, -36.9 kcal/mol relative to the reactant
C 1.616 1.314 -1.513
C 0.685 0.930 -0.629
C 0.343 -0.460 -0.423
C -0.563 -0.935 0.459
O -0.803 -2.258 0.562
C -1.359 -0.112 1.377
O -2.146 -0.641 2.139
H 1.859 2.357 -1.654
H 2.151 0.589 -2.111
H 0.173 1.687 -0.051
H 0.864 -1.190 -1.033
H -1.224 0.975 1.360
H -1.476 -2.350 1.254

Changing bonds at start, saddle and product (Å; atoms numbered as listed): C3-C6 1.57, 1.88, 2.50; O7-H13 0.96, 0.97, 2.04; O5-H13 3.34, 2.44, 0.97